Isomers by computed energy, kcal/mol (electronic energies, gas phase; best shapes found; ±0.6 kcal/mol)

CCC(C)(C)C(C)C(=O)O < CC1C(C)(C)CCC1(O)O < CCC(C)(C)C(C)=C(O)O
0, 7, 29

C=CO[SiH](CCF)OC < CO[SiH](CC=O)CCF < CO[SiH](/C=C\O)CCF
0, 15, 20

CC1(O/N=C(/F)Cl)C=C1 < CC1=C[C@@H]1[C@](F)(Cl)N=O ≈ CC1=C[C@@H]1[C@@](F)(Cl)N=O
0, 3, 3

N=NC(=N)F < FC1=NNN1 < FC1=[NH+][N-]N1
0, 26, 50

O=C1CC(F)CN1 < CC(F)CN=C=O < OC1=NCC(F)C1 < OC1=CC(F)CN1
0, 9, 11, 23

C=C(O)C(C)(F)C=O < C[C@H](F)[C@@H](O)C=C=O ≈ C[C@@]1(F)C(=O)C[C@@H]1O < C/C(F)=C(O)/C=C/O < C[C@@]1(F)C(O)=C[C@@H]1O
0, 2, 2, 7, 11